Computed reactions, easiest found (electronic energies, gas phase; reactants and products apart; ±3 kJ/mol)

reactant: C=[N+](C)[O-].OCBr
product: C=O.CN(O)CBr
barrier: -12 kJ/mol
reaction energy: -11 kJ/mol

reactant: C=[N+](C)[O-].OCBr
product: CN(CBr)OCO
barrier: 96 kJ/mol
reaction energy: -89 kJ/mol

reactant: C=[N+](C)[O-].OCBr
product: CN(O)CC(O)Br
barrier: 175 kJ/mol
reaction energy: -100 kJ/mol

reactant: C=[N+](C)[O-].OCBr
product: C=NO.COCBr
barrier: 269 kJ/mol
reaction energy: -9 kJ/mol


reactant: C=[N+](C)[O-].O=C(O)CO
product: C=[N+]([O-])CC(O)(O)CO
barrier: 141 kJ/mol
reaction energy: -23 kJ/mol

reactant: C=[N+](C)[O-].O=C(O)CO
product: CN(CO)OC(=O)CO
barrier: 156 kJ/mol
reaction energy: -50 kJ/mol

reactant: C=[N+](C)[O-].O=C(O)CO
product: C=NOC(O)(CO)OC
barrier: 288 kJ/mol
reaction energy: -4 kJ/mol

reactant: C=[N+](C)[O-].O=C(O)CO
product: C=NOC(=O)CO.CO
barrier: 383 kJ/mol
reaction energy: +30 kJ/mol


reactant: C=[N+](C)[O-].OCc1ccc(Cl)cc1
product: CN1C[C@@H]2C=C(CO)C=C[C@]2(Cl)O1
barrier: 111 kJ/mol
reaction energy: -10 kJ/mol

reactant: C=[N+](C)[O-].OCc1ccc(Cl)cc1
product: CN(O)CC(O)c1ccc(Cl)cc1
barrier: 191 kJ/mol
reaction energy: -108 kJ/mol

reactant: C=[N+](C)[O-].OCc1ccc(Cl)cc1
product: C=NC.OC[C@@]12C=CC(Cl)=C[C@@H]1O2
barrier: 224 kJ/mol
reaction energy: +32 kJ/mol

reactant: C=[N+](C)[O-].OCc1ccc(Cl)cc1
product: C=NO.COCc1ccc(Cl)cc1
barrier: 282 kJ/mol
reaction energy: -6 kJ/mol